Lowest calculated barriers found (gas phase, no zero-point energy; products apart; machine-learned potential)

Start: C[SiH](C)/C=N/COCO

| product | reaction energy (kJ/mol) | barrier (kJ/mol) |
|---|---|---|
| C[SiH](C)C1NCOCO1 | -7 ± 3 | 168 ± 3 |
| C=NC[SiH](C)C.O=CO | -32 ± 3 | 178 ± 3 |
| C=O.C[SiH](C)/C=N/CO | +76 ± 3 | 210 ± 3 |
| C[Si]1(C)CN1COCO | -1 ± 3 | 256 ± 3 |
| C=NC(O)[SiH](C)C.C=O | +79 ± 3 | 278 ± 3 |

* * *

Start: CCC(C)(C=S)SC

| product | reaction energy (kJ/mol) | barrier (kJ/mol) |
|---|---|---|
| C=S.CC/C(C)=C\S | +117 ± 2 | 152 ± 2 |

* * *

Start: O=CC1CCC=C1CF

| product | reaction energy (kJ/mol) | barrier (kJ/mol) |
|---|---|---|
| O[C@H]1[C@H]2CC=C[C@@]12CF | +69 ± 3 | 199 ± 3 |
| C=O.FCC1=CCC=C1 | +113 ± 3 | 254 ± 3 |
| O/C=C1\CCC=C1CF | +14 ± 3 | 294 ± 3 |
| F/C=C1/[C@H]2CC[C@@H]1OC2 | +51 ± 3 | 311 ± 9 |
| C=C1C=CCC1C=O.F | +31 ± 3 | 317 ± 3 |